Computed reactions, easiest found (electronic energies, gas phase; reactants and products apart; closed-shell steps only; machine-learned potential)

{
 "reactant": "CC[CH+]CC(C)=O",
 "reactions_kcal_mol": [
  {
   "product": "CC/C=C\\C(C)=[OH+]",
   "barrier": 24.9,
   "reaction_energy": -23.2,
   "error": 0.3,
   "type": "[1,3] hydrogen shift"
  }
 ]
}

* * *

{
 "reactant": "C#CC#CC.C[Si]1(F)C=N1",
 "reactions_kcal_mol": [
  {
   "product": "CC1=N[Si](C)(F)C=CC#C1",
   "barrier": 20.0,
   "reaction_energy": -68.8,
   "error": 0.7
  },
  {
   "product": "CC1=C=C=C[C@H]2N1[Si@@]2(C)F",
   "barrier": 22.9,
   "reaction_energy": -6.4,
   "error": 0.8,
   "type": "[4+2] cycloaddition"
  },
  {
   "product": "C#CC(=C=C)[C@H]1N[Si@]1(C)F",
   "barrier": 24.0,
   "reaction_energy": -23.5,
   "error": 0.7,
   "type": "addition"
  }
 ]
}

* * *

{
 "reactant": "CCNC(N)(F)F",
 "reactions_kcal_mol": [
  {
   "product": "CCNC(=N)F.F",
   "barrier": 36.1,
   "reaction_energy": 11.7,
   "error": 0.5,
   "type": "loss of hydrogen fluoride"
  },
  {
   "product": "CC/N=C(\\N)F.F",
   "barrier": 39.6,
   "reaction_energy": 15.2,
   "error": 0.5,
   "type": "loss of hydrogen fluoride"
  },
  {
   "product": "C=C.NC(N)(F)F",
   "barrier": 83.3,
   "reaction_energy": 19.7,
   "error": 0.5,
   "type": "loss of ethylene"
  }
 ]
}

* * *

{
 "reactant": "C=C(CC)SCCCC",
 "reactions_kcal_mol": [
  {
   "product": "C=CCC.CCC(C)=S",
   "barrier": 47.8,
   "reaction_energy": 19.2,
   "error": 0.6
  },
  {
   "product": "C=C([CH-]C)[SH+]CCCC",
   "barrier": 80.9,
   "reaction_energy": 73.5,
   "error": 0.6,
   "type": "[1,3] hydrogen shift"
  },
  {
   "product": "C=C=CC.CCCCS",
   "barrier": 85.7,
   "reaction_energy": 36.3,
   "error": 0.7
  },
  {
   "product": "CC[C@H]1CS[C@@]1(C)CC",
   "barrier": 99.8,
   "reaction_energy": -5.1,
   "error": 0.6
  }
 ]
}

* * *

{
 "reactant": "C[C@H]1[C@@]2([C@H](O)F)C[C@@]12F",
 "reactions_kcal_mol": [
  {
   "product": "C=C(/C(F)=C\\C)C(O)F",
   "barrier": 35.6,
   "reaction_energy": -31.2,
   "error": 0.6
  }
 ]
}

* * *

{
 "reactant": "C=C1C(C)N1C.CC1(S)CON1",
 "reactions_kcal_mol": [
  {
   "product": "C[C@H]1N(C)[C@@]1(C)N1OC[C@@]1(C)S",
   "barrier": 49.4,
   "reaction_energy": -32.2,
   "error": 0.9,
   "type": "addition"
  }
 ]
}

* * *

{
 "reactant": "C=C(C)C.C=C[C-]1[S+]2OC12C",
 "reactions_kcal_mol": [
  {
   "product": "CC1(C)CC=C2SOC2(C)C1",
   "barrier": 26.5,
   "reaction_energy": -32.7,
   "error": 0.8
  },
  {
   "product": "CC1(C)CCC=C2SOC21C",
   "barrier": 28.2,
   "reaction_energy": -34.4,
   "error": 0.8
  },
  {
   "product": "C=C(C)CC(C)[C-]1[S+]2OC12C",
   "barrier": 37.3,
   "reaction_energy": -21.2,
   "error": 0.8,
   "type": "addition"
  }
 ]
}

* * *

{
 "reactant": "NOC(O)(F)C(O)(O)Cl",
 "reactions_kcal_mol": [
  {
   "product": "Cl.NOC(O)(F)C(=O)O",
   "barrier": 20.6,
   "reaction_energy": -1.2,
   "error": 0.6,
   "type": "loss of hydrogen chloride"
  },
  {
   "product": "F.NOC(=O)C(O)(O)Cl",
   "barrier": 40.3,
   "reaction_energy": 2.5,
   "error": 0.7,
   "type": "loss of hydrogen fluoride"
  },
  {
   "product": "NOC(O)(F)C(=O)Cl.O",
   "barrier": 45.7,
   "reaction_energy": 8.2,
   "error": 0.7,
   "type": "loss of water"
  }
 ]
}

* * *

{
 "reactant": "C=C=C1SCC=CC1=N",
 "reactions_kcal_mol": [
  {
   "product": "CC#CSC/C=C\\C#N",
   "barrier": 44.6,
   "reaction_energy": 2.3,
   "error": 0.7
  },
  {
   "product": "C=CC1C(=C)C(=S)C1=N",
   "barrier": 55.2,
   "reaction_energy": 9.8,
   "error": 0.6,
   "type": "[3,3] sigmatropic shift"
  },
  {
   "product": "C=C=C1SC=CC=C1N",
   "barrier": 68.6,
   "reaction_energy": -4.8,
   "error": 0.6,
   "type": "[1,5] hydrogen shift"
  },
  {
   "product": "CC#CC(=N)/C=C\\C=S",
   "barrier": 68.6,
   "reaction_energy": 14.9,
   "error": 0.7
  },
  {
   "product": "C=C[c-]1[s+]cccc1=N",
   "barrier": 70.6,
   "reaction_energy": -6.0,
   "error": 2.1,
   "type": "[1,4] hydrogen shift"
  },
  {
   "product": "C#C[C@]12SCC[C@H]1C2=N",
   "barrier": 76.1,
   "reaction_energy": 26.8,
   "error": 0.6
  },
  {
   "product": "CC1=C2SCC=CC2=N1",
   "barrier": 91.9,
   "reaction_energy": 24.8,
   "error": 0.6
  },
  {
   "product": "C1=CC2=NCC=C2SC1",
   "barrier": 98.1,
   "reaction_energy": -32.0,
   "error": 0.7
  }
 ]
}

* * *

{
 "reactant": "BC[C@H](CC)[C@H](O)C=C",
 "reactions_kcal_mol": [
  {
   "product": "CC[C@H]1CB[C@@H](C)[C@H]1O",
   "barrier": 4.5,
   "reaction_energy": -22.2,
   "error": 0.6
  },
  {
   "product": "B/C=C/CC.C/C=C\\O",
   "barrier": 52.1,
   "reaction_energy": 19.7,
   "error": 0.7
  },
  {
   "product": "BC/C=C/C.C/C=C/O",
   "barrier": 65.5,
   "reaction_energy": 25.1,
   "error": 0.6
  },
  {
   "product": "BC/C=C/C.C/C=C\\O",
   "barrier": 65.6,
   "reaction_energy": 24.9,
   "error": 0.6
  },
  {
   "product": "BC[C@H](CC)[C@@H]1O[C@H]1C",
   "barrier": 73.3,
   "reaction_energy": 11.7,
   "error": 0.6
  },
  {
   "product": "B[C@@H]1CC[C@@H](O)[C@H]1CC",
   "barrier": 83.3,
   "reaction_energy": -11.3,
   "error": 0.7
  }
 ]
}

* * *

{
 "reactant": "CC(C)CC(C(=O)O)c1ccc(N)cc1",
 "reactions_kcal_mol": [
  {
   "product": "CC(C)CC(C(=O)O)C1=CCC(=N)C=C1",
   "barrier": 90.1,
   "reaction_energy": 27.5,
   "error": 1.1
  }
 ]
}

* * *

{
 "reactant": "Cc1ccc(CC(C#N)C(=O)O)cc1",
 "reactions_kcal_mol": [
  {
   "product": "Cc1ccc(CC(C#N)=C(O)O)cc1",
   "barrier": 68.8,
   "reaction_energy": 15.2,
   "error": 1.0,
   "type": "[1,3] hydrogen shift"
  },
  {
   "product": "CC1=C[C@H]2OC(=O)[C@@H](C#N)C[C@@H]2C=C1",
   "barrier": 74.4,
   "reaction_energy": 30.5,
   "error": 1.0
  }
 ]
}